Addition: 6 computed examples (gas phase, electronic energies; relative to separate molecules; closed-shell steps only; from a machine-learned potential, ±4 kJ/mol)

(barrier, reaction energy; kJ/mol)
C=CN(C)C.Fc1ccccn1>>CN(C)/C=C/[C@H]1C=C[C@H](F)N=C1  230  52
NC(=O)c1ccccn1.O=CO>>NC(O)(OC=O)c1ccccn1  60  34
OCc1ccccn1.c1ccoc1>>OCc1ccc(C2C=CCO2)cn1  241  -18
CC(Br)C1=NS1.ON=C1SS1>>C/C(Br)=C1/SN1C1(NO)SS1  156  -52
CC(C)c1ccccn1.F>>CC(C)[C@H]1N=CC=C[C@@H]1F  285  96
C=P.C[Si](C)(C)c1ccccn1>>C=PC1([Si](C)(C)C)CC=CC=N1  176  19